Ring closure (ring of 4), calculated (gas phase, no zero-point energy; closed-shell steps only; ±0.6 kcal/mol)

reaction energy in kcal/mol
C=C(C)/C(=C/OC)SC>>COC1CC(C)=C1SC  4.6
CC1=CC(C)C=C=N1>>CC1=NC2=C[C@@H](C)[C@H]21  29.3
O=C1CSCC=C1F>>FC1=C2CSCC1O2  62.9
C=C/C=C(\Cl)CON>>NOCC1(Cl)C=CC1  10.2
C=C(CCF)C(Br)=C=O>>O=C1CC(CCF)=C1Br  -6.0
C=C=C(Cl)/C(C)=C/C>>C=C1C(Cl)=C(C)C1C  -10.1